Calculated reaction energies (gas phase, electronic energies; products apart; ±0.03 eV)

Reactions of NC(=S)C1(OCF)CS1
* N=C(S)C1(OCF)CS1, energy change 0.50 eV  ([1,3] hydrogen shift)
* N/C(S)=C1/CS1.O=CF, energy change 0.89 eV
* NC(=S)C(=S)COCF, energy change 0.07 eV